Computed activation energies (electronic energies, gas phase; relative to separate molecules)

product, barrier (kcal/mol)

Reactions of O=C1CNC1Cl.OC1=CCNO1
O=C1ONC[C@@H]1[C@@]1(O)CN[C@@H]1Cl	2.8 ± 0.8  (addition)
Reactions of COC(O)(CP(C)C)C(F)(F)F
CO.CP(C)CC(=O)C(F)(F)F	49.1 ± 0.8  (loss of methanol)
CO.CP(C)/C=C(\O)C(F)(F)F	73.2 ± 0.8  (loss of methanol)
CO/C(=C/P(C)C)C(F)(F)F.O	78.9 ± 0.8  (loss of water)
COC(=O)CP(C)C.FC(F)F	83.2 ± 0.9
COC(=O)C(F)(F)F.CP(C)C	89.5 ± 0.9
Reactions of CC1(C)CC2=NOC21F
CC(C)(CC#N)C(=O)F	21.9 ± 2.1
CC1(C)CC(N=O)=C1F	34.3 ± 0.8  (ring opening)
C=C(C)CC1=C(F)ON1	37.0 ± 0.6